Calculated reactions, lowest barriers found (gas phase, electronic energies; products apart; machine-learned potential)

reactant: CCCC(O)(OC)[Si](C)(C)C
product: CCCC(=O)[Si](C)(C)C.CO
reaction energy: 10.9 ± 0.8 kcal/mol
barrier: 43.9 ± 0.8 kcal/mol

reactant: CCCC(O)(OC)[Si](C)(C)C
product: CC/C=C(\OC)[Si](C)(C)C.O
reaction energy: 14.8 ± 0.8 kcal/mol
barrier: 64.5 ± 0.8 kcal/mol

reactant: CCCC(O)(OC)[Si](C)(C)C
product: CCC.COC(=O)[Si](C)(C)C
reaction energy: -5.4 ± 0.8 kcal/mol
barrier: 79.6 ± 0.8 kcal/mol

reactant: CCCC(O)(OC)[Si](C)(C)C
product: C=[Si](C)C.CCCC(O)OC
reaction energy: 46.5 ± 0.8 kcal/mol
barrier: 95.3 ± 0.8 kcal/mol

reactant: CCCC(O)(OC)[Si](C)(C)C
product: C.C=CC(O)(OC)[Si](C)(C)C
reaction energy: 20.6 ± 0.8 kcal/mol
barrier: 98.8 ± 2.1 kcal/mol